Computed reactions and barriers (electronic energies, gas phase; products apart; closed-shell steps only; from a machine-learned potential)

CN[NH:1][N:2](CO)[Br:3]>>CN/[N:1]=[N:2]/CO.[BrH:3]
broken N1-H4, N2-Br3; formed Br3-H4
barrier 18 ± 1 kcal/mol; ΔE = -14 ± 1 kcal/mol

CNN[N:1](Br)[CH2:2][OH:3]>>CNN[NH:1]Br.[CH2:2]=[O:3]
broken N1-C2, O3-H4; formed N1-H4
barrier 50 ± 1 kcal/mol; ΔE = 25 ± 1 kcal/mol

* * *

NS/C=C\[C@@H](N)[C@@H:1]1[CH2:2][S:3]1>>NS/C=C\C(N)/[CH:1]=[CH:2]\[SH:3]
broken C1-S3, C2-H4; formed S3-H4
barrier 57 ± 2 kcal/mol; ΔE = 5 ± 1 kcal/mol

NS/C=C\[C@@H](N)[C@@H:1]1[CH2:2][S:3]1>>NS/C=C\C(N)[C:1](=[CH2:2])[SH:3]
broken C1-H4, C2-S3; formed S3-H4
barrier 62 ± 2 kcal/mol; ΔE = 4 ± 1 kcal/mol

N[C@@H]([C@@H]1CS1)/[CH:2]=C\S[NH2:1]>>N[C@@H]([C@@H]1CS1)[CH2:2][CH-][S+]=[NH:1]
broken N1-H3; formed C2-H3
barrier 78 ± 1 kcal/mol; ΔE = 19 ± 1 kcal/mol